Calculated reactions, lowest barriers found (gas phase, electronic energies; products apart; closed-shell steps only; from a machine-learned potential)

reaction, reaction energy, barrier (kcal/mol)
C[C@@H](O)[C@@H](S)[C@H](N)CN>>CC(O)/C=C(/N)CN.S,17.6 ± 0.6,69.2 ± 0.6
C[C@@H](O)[C@@H](S)[C@H](N)CN>>CC(O)C=S.NCCN,23.9 ± 0.6,74.0 ± 0.7
C[C@@H](O)[C@@H](S)[C@H](N)CN>>C/C=C(\S)C(N)CN.O,12.2 ± 0.6,76.1 ± 0.7
C[C@@H](O)[C@@H](S)[C@H](N)CN>>CC=O.NCC(N)CS,14.9 ± 0.6,93.5 ± 0.6
C[C@@H](O)[C@@H](S)[C@H](N)CN>>CC(O)CS.N=CCN,18.5 ± 0.6,98.9 ± 0.6
C[C@@H](O)[C@@H](S)[C@H](N)CN>>CN.C[C@@H](O)[C@@H](S)C=N,22.4 ± 0.6,107.2 ± 0.6
C[C@@H](O)[C@@H](S)[C@H](N)CN>>C=N.C[C@@H](O)[C@@H](S)CN,25.2 ± 0.6,107.5 ± 0.7
C[C@@H]1C(CN[SiH3])=C[C@]1(N)Cl>>CC1C(=N)C=C1CN[SiH3].Cl,13.9 ± 0.7,19.5 ± 0.7
C[C@@H]1C(CN[SiH3])=C[C@]1(N)Cl>>CC1=C(CN[SiH3])[CH-]C1([NH3+])Cl,67.8 ± 0.7,74.3 ± 0.7
C[C@@H]1C(CN[SiH3])=C[C@]1(N)Cl>>CC/C(=C\C(=N)Cl)CN[SiH3],-11.1 ± 0.7,88.7 ± 0.7
C1=C2NN2CCC1>>C1CN=C2NC2C1,-16.0 ± 0.5,14.9 ± 2.1
C1=C2NN2CCC1>>N=C1C2CCCN12,-32.4 ± 0.5,17.7 ± 2.1
C1=C2NN2CCC1>>C=C.C=CC1=NN1,28.2 ± 0.5,52.1 ± 0.6
C1=C2NN2CCC1>>C1=C2[NH2+]N2CC[CH-]1,38.7 ± 0.5,87.7 ± 0.5
CC1(N)CCS1>>CC(=N)CCS,-1.7 ± 0.4,29.7 ± 0.5
CC1(N)CCS1>>C=C.CC(N)=S,13.0 ± 0.4,59.5 ± 0.4
CC1(N)CCS1>>NC1CCSC1,-9.4 ± 0.4,66.2 ± 0.4
CC1(N)CCS1>>CCSC(C)=N,-4.3 ± 0.4,96.4 ± 0.4